Computed reactions, easiest found (electronic energies, gas phase; reactants and products apart; closed-shell steps only; machine-learned potential)

Reactions of C=CN[C@@]1(C)[C@@H](C)N1C

| product | barrier (kcal/mol) | reaction energy (kcal/mol) |
|---|---|---|
| C=CN/C(C)=[N+](/C)[CH-]C | 45.2 ± 0.6 | 27.2 ± 0.6 |


Reactions of O=C1C(S)=C=COC1S

| product | barrier (kcal/mol) | reaction energy (kcal/mol) |
|---|---|---|
| [OH+]=C1C([S-])=C=COC1S | 22.9 ± 2.1 | 15.6 ± 2.1 |
| O=C/C=C(/S)C(=O)C=S | 38.0 ± 0.7 | -36.3 ± 0.7 |
| O=C(C=S)C(S)=C=CO | 38.7 ± 2.1 | -16.2 ± 0.6 |
| C#CC(S)=C=O.O=CS | 40.5 ± 0.7 | -1.1 ± 0.7 |


Reactions of COC(=O)/C=N/C(C)=O

| product | barrier (kcal/mol) | reaction energy (kcal/mol) |
|---|---|---|
| C=C([O-])/[NH+]=C/C(=O)OC | 61.3 ± 0.7 | 27.1 ± 0.7 |
| COC(O)=C=NC(C)=O | 71.8 ± 0.7 | 42.6 ± 0.6 |


Reactions of Cl[C@@]12CCO[C@H]1[SiH2]2

| product | barrier (kcal/mol) | reaction energy (kcal/mol) |
|---|---|---|
| Cl[SiH2]C1=COCC1 | 11.8 ± 0.5 | -93.5 ± 0.5 |


Reactions of CCOC/C(Br)=C1\NCS1

| product | barrier (kcal/mol) | reaction energy (kcal/mol) |
|---|---|---|
| C=[NH+]/C([S-])=C(/Br)COCC | 31.0 ± 0.7 | 11.7 ± 0.7 |
| C=C(Br)C1NCS1.CC=O | 50.7 ± 0.7 | 10.1 ± 0.7 |


Reactions of COCc1cccc(S(C)(=O)=O)c1

| product | barrier (kcal/mol) | reaction energy (kcal/mol) |
|---|---|---|
| C=S(=O)(O)c1cccc(COC)c1 | 64.0 ± 0.9 | 48.1 ± 0.9 |


Reactions of OB(O)c1ccc(C2CC2)cc1

| product | barrier (kcal/mol) | reaction energy (kcal/mol) |
|---|---|---|
| C=CCc1ccc(B(O)O)cc1 | 62.9 ± 2.2 | -4.3 ± 0.8 |
| C/C=C/c1ccc(B(O)O)cc1 | 63.3 ± 2.2 | -9.3 ± 0.8 |
| C=C/C=C1/C=CC(B(O)O)=CC1 | 78.8 ± 0.8 | 20.2 ± 0.8 |
| OB(O)C12C=CC(=CCC1)C=C2 | 91.8 ± 0.8 | 57.0 ± 0.8 |
| OB(O)C1=CCC(C2CC2)=C=C1 | 110.9 ± 0.9 | 75.3 ± 0.9 |


Reactions of C=C(C)c1ccccc1.NO

| product | barrier (kcal/mol) | reaction energy (kcal/mol) |
|---|---|---|
| CC(C)(ON)c1ccccc1 | 45.2 ± 0.8 | -17.5 ± 0.8 |
| C=C(C)C1=CC=CCC1NO | 67.4 ± 0.8 | 10.2 ± 0.8 |